Calculated relative energies of isomers, kcal/mol (electronic energies, gas phase; best shapes found)

| isomer | energy |
|---|---|
| CC1(O)[BH2-][NH+]1NOC=O | 0.0 |
| CC1(OC=O)[BH2-][NH+]1NO | 1.0 ± 0.7 |
| CC12[BH2-][NH+]1NOC(O)O2 | 7.2 ± 0.7 |

| isomer | energy |
|---|---|
| C=C=CCSBF | 0.0 |
| FCC1=CCSB1 | 1.7 ± 0.5 |
| C=C1BSCC1F | 4.9 ± 0.5 |
| FCC1=CC=[S+][BH2-]1 | 23.6 ± 0.5 |
| FCC1=[BH-][S+]=CC1 | 37.3 ± 0.5 |

| isomer | energy |
|---|---|
| C=C(C)[C@@H]1CC[C@H]1C(=O)O | 0.0 |
| C=CC[C@@H]1CC[C@H]1C(=O)O | 3.5 ± 0.4 |
| O=C(O)[C@@H]1CC[C@H]1C1CC1 | 8.8 ± 0.4 |
| OC(O)=CCCC=C1CC1 | 41.6 ± 0.4 |

| isomer | energy |
|---|---|
| C=C(C)[C@H]1CC[C@H]1Cl | 0.0 |
| C=CC[C@H]1CC[C@H]1Cl | 2.8 ± 0.6 |
| Cl[C@@H]1CC[C@@H]1C1CC1 | 8.3 ± 0.6 |
| ClC(C1CC1)C1CC1 | 10.6 ± 0.6 |

| isomer | energy |
|---|---|
| CC=C=NCC(C)C=O | 0.0 |
| C[C@H]1C[C@@]2(N=O)[C@@H]1[C@@H]2C | 44.0 ± 0.6 |
| C[C@@H]1C2=NO[C@H]1[C@@H](C)C2 | 52.3 ± 0.6 |
| C[C@@H]1C2=C[C@H](C)[C@@H]1ON2 | 88.5 ± 2.1 |

| isomer | energy |
|---|---|
| CNC(=O)SCBr | 0.0 |
| CNSC(=O)CBr | 19.2 ± 0.5 |
| CNS/C(O)=C/Br | 34.0 ± 0.5 |
| CNS/C(O)=C\Br | 34.5 ± 0.5 |

| isomer | energy |
|---|---|
| C[Si]12NCOCN1O2 | 0.0 |
| C[Si]1(N=O)COCN1 | 36.7 ± 2.1 |
| C=N[Si](C)(CO)N=O | 47.6 ± 2.1 |
| C[Si]1(N[O-])COC=[NH+]1 | 53.5 ± 2.1 |
| C=[Si](N=O)NCOC | 79.3 ± 2.1 |

| isomer | energy |
|---|---|
| O=CC=C1NCCCN1 | 0.0 |
| O=CCC1=NCCCN1 | 6.8 ± 0.6 |
| OC1CC2=NCCCN21 | 18.9 ± 0.6 |
| C=CCNC(=N)CC=O | 23.3 ± 0.6 |
| C=N/C(CC=O)=N\CC | 30.9 ± 0.6 |
| O[C@@H]1C[C@@]12N=CCCN2 | 32.4 ± 0.6 |
| O=CCC1=NC[CH-]C[NH2+]1 | 89.2 ± 0.6 |

| isomer | energy |
|---|---|
| [SiH3]OCO/C=C\Cl | 0.0 |
| [SiH3][C@@H]1OCO[C@H]1Cl | 11.7 ± 0.5 |
| O=CC([SiH3])OCCl | 15.5 ± 0.5 |
| OCO/C([SiH3])=C/Cl | 19.6 ± 0.5 |

| isomer | energy |
|---|---|
| CC[C@@H]1CO[C@@](C)(SC)[C@H]1O | 0.0 |
| CC[C@@H](CO)[C@@]1(O)SC1(C)C | 5.7 ± 0.8 |
| CCC(CO)/C(O)=C(/C)SC | 5.8 ± 0.8 |